[1,2] shift of a group, calculated (gas phase, electronic energies; closed-shell steps only; from a machine-learned potential)

(reaction energy, barrier; kcal/mol)
CCC(=O)C(=N)C(S)N(C)C>>CCC(=O)N[C]C(S)N(C)C  30.9 ± 0.8  58.8 ± 0.8
C[C@H](C(=O)F)[C@@](C)(S)Br>>C[C-]([SH+]Br)C(C)C(=O)F  26.9 ± 0.6  37.8 ± 0.6
CNNP(CO)C(C)C>>CNP(=N)(CO)C(C)C  -34.4 ± 0.6  63.0 ± 2.1
N#CC(N)=O>>[C-]#[N+]C(N)=O  15.8 ± 0.3  46.8 ± 0.3
CCNC1=C(O)CCC(P)=C1>>CCN[C]C1(O)C=C(P)CC1  36.0 ± 0.8  62.9 ± 0.8
C[C@H]1NC[C@@H]1C#CN=O>>CC1NCC=C1C#[N+][O-]  -51.9 ± 0.6  34.9 ± 0.6
CC1=C(C)C(=O)SCS1>>[CH2-][s+]1sc(C)c(C)c1=O  37.2 ± 0.6  60.7 ± 0.7
C=C(ON)C(C)(N)CC>>C=C([NH2+][O-])C(C)(N)CC  16.7 ± 0.6  72.0 ± 2.1
CS/N=C1/SNN1Cl>>C/[S+]=N/C1(Cl)[N-]NS1  18.7 ± 2.1  22.2 ± 2.1
OSC1CO1>>O[S+]1[CH-]CO1  20.5 ± 0.4  41.1 ± 0.4
CNNP(CO)C(C)C>>C=P(O)(NNC)C(C)C  -11.2 ± 0.6  73.9 ± 0.7
CNC(C)C1SCS1>>CNC(C)[CH-][S+]1CS1  30.6 ± 0.6  45.9 ± 2.1